Lowest calculated barriers found (gas phase, electronic energies; reactants and products apart; closed-shell steps only)

Reactions of N[Si@]1(Cl)CC[C@@H]1Br
  C=CC[Si](N)(Cl)Br   energy change -1.24 ± 0.02 eV, activation energy 2.23 ± 0.02 eV
  N[Si](Cl)(Br)C1CC1   energy change -0.97 ± 0.02 eV, activation energy 2.31 ± 0.02 eV
  C=C.N/[Si](Cl)=C\Br   energy change 2.65 ± 0.02 eV, activation energy 3.01 ± 0.02 eV
  Cl.N=[Si]1CCC1Br   energy change 3.44 ± 0.02 eV, activation energy 3.17 ± 0.02 eV
  CCC(Br)[Si](=N)Cl   energy change 1.29 ± 0.02 eV, activation energy 3.17 ± 0.02 eV
  N=[Si](Cl)CCCBr   energy change 1.22 ± 0.02 eV, activation energy 3.18 ± 0.02 eV
  C=C[Si](N)(Cl)CBr   energy change 0.02 ± 0.02 eV, activation energy 3.45 ± 0.09 eV

* * *

Reactions of C=NC1C=NC1.N=CC=O
  C=N[C@H]1C=N[C@H]1NCC=O   energy change -0.82 ± 0.03 eV, activation energy 1.36 ± 0.03 eV
  C=N[C@H]1C=N[C@@H]1NCC=O   energy change -0.83 ± 0.03 eV, activation energy 1.65 ± 0.03 eV
  O=C=CNCNC1C=NC1   energy change -0.37 ± 0.03 eV, activation energy 1.81 ± 0.03 eV

* * *

Reactions of CC#CC(C)(CSC)ONC
  C=N.CC#CC(C)(O)CSC   energy change -0.78 ± 0.03 eV, activation energy 2.62 ± 0.03 eV
  C[C-]1C2CNOC2(C)C[S+]1C   energy change 0.25 ± 0.04 eV, activation energy 3.09 ± 0.09 eV
  C=C=C=C(C)CSC.CNO   energy change 1.18 ± 0.03 eV, activation energy 3.30 ± 0.03 eV

* * *

Reactions of C#C/C(=C/NC)C(C)N
  C#CC(=C/C)/C=N/C.N   energy change 0.66 ± 0.03 eV, activation energy 1.51 ± 0.03 eV
  C=C=C=CNC.CC=N   energy change 1.28 ± 0.03 eV, activation energy 2.70 ± 0.03 eV
  C.C#CC(=C/N)/C=N/C   energy change 0.65 ± 0.03 eV, activation energy 2.94 ± 0.03 eV
  C=C1NC(C)/C1=C\NC   energy change -0.15 ± 0.03 eV, activation energy 3.06 ± 0.09 eV

* * *

Reactions of C=C1SC=C1N.CCC#CN
  CC=C=C(N)C1(C)SC=C1N   energy change -1.51 ± 0.03 eV, activation energy 1.25 ± 0.04 eV
  CCC1=C(N)C2SC(=C2N)C1   energy change -0.83 ± 0.03 eV, activation energy 1.55 ± 0.04 eV
  CCC#CNCC1=C(N)CS1   energy change -0.89 ± 0.03 eV, activation energy 2.06 ± 0.03 eV

* * *

Reactions of CP1C[Si]1(CO)C(N)=O
  CP1C[Si@]12CO[C@]2(N)O   energy change 1.25 ± 0.03 eV, activation energy 2.02 ± 0.03 eV
  CP1C[Si]1(CO)C(=N)O   energy change 0.57 ± 0.03 eV, activation energy 2.02 ± 0.03 eV
  CP(C)[Si]1(CO)NC1=O   energy change 0.33 ± 0.03 eV, activation energy 2.39 ± 0.03 eV
  C=PC[SiH](CO)C(N)=O   energy change 0.25 ± 0.03 eV, activation energy 2.57 ± 0.09 eV
  CP(C)[Si]1(C(N)=O)CO1   energy change -0.54 ± 0.03 eV, activation energy 2.58 ± 0.03 eV
  C=P[Si](C)(CO)C(N)=O   energy change -0.10 ± 0.03 eV, activation energy 2.63 ± 0.09 eV

* * *

Reactions of C=C1NC1=C.COCOSBr
  C=C1NC1(Br)CSOCOC   energy change -1.20 ± 0.03 eV, activation energy 1.15 ± 0.04 eV
  C=C1NC1(COCOC)SBr   energy change -1.56 ± 0.03 eV, activation energy 1.74 ± 0.03 eV

* * *

Reactions of C[C@@H](Br)C(C)(C)[C@H](C)N
  Br.C=CC(C)(C)C(C)N   energy change 0.96 ± 0.03 eV, activation energy 2.17 ± 0.03 eV
  CC(C)[C@](C)(Br)[C@H](C)N   energy change -0.07 ± 0.03 eV, activation energy 2.30 ± 0.03 eV
  C.CC(Br)C(C)(C)C=N   energy change 0.61 ± 0.03 eV, activation energy 3.73 ± 0.09 eV
  CC(C)C(C)Br.CC=N   energy change 0.71 ± 0.03 eV, activation energy 4.36 ± 0.03 eV

* * *

Reactions of C=C=C(N)P(C)CS
  C=CC(=[NH2+])P(C)C[S-]   energy change 0.67 ± 0.02 eV, activation energy 0.75 ± 0.02 eV
  C=C=C(N)[PH]1(C)CS1   energy change 1.02 ± 0.02 eV, activation energy 1.47 ± 0.02 eV
  C/P=C/S.CC#CN   energy change 1.28 ± 0.02 eV, activation energy 1.84 ± 0.02 eV
  C=C[C@]1(N)[C@H](S)P1C   energy change -0.32 ± 0.02 eV, activation energy 2.09 ± 0.09 eV
  C=CC(=N)P(C)CS   energy change -0.55 ± 0.02 eV, activation energy 2.45 ± 0.02 eV
  C=C=C(N)CP(C)S   energy change -0.55 ± 0.02 eV, activation energy 2.81 ± 0.02 eV

* * *

Reactions of C=C1C[Si]1(C)C(=S)Cl
  C=C1C[Si](C)(Cl)C1=S   energy change -2.39 ± 0.02 eV, activation energy 0.92 ± 0.03 eV
  C=C1C[C@]2(Cl)S[Si@]12C   energy change -1.02 ± 0.02 eV, activation energy 1.35 ± 0.02 eV
  C=C(CCl)[Si](C)=C=S   energy change 0.33 ± 0.09 eV, activation energy 2.16 ± 0.09 eV

* * *

Reactions of N[C@]1(F)C[C@H]1Cl.S=C1SN=C1S
  F[C@@]1(NSC2=C(S)NS2)C[C@H]1Cl   energy change -0.14 ± 0.04 eV, activation energy 2.30 ± 0.04 eV

* * *

Reactions of CC/C(N)=C\C(C)ON
  C/C=C/C(N)CC.N=O   energy change 1.36 ± 0.03 eV, activation energy 2.23 ± 0.03 eV
  CCC(=N)CC(C)ON   energy change -0.15 ± 0.03 eV, activation energy 2.72 ± 0.03 eV